[R]C=C=C with hydrogen fluoride (addition): calculated barriers against R (gas phase, no zero-point energy; relative to separate molecules; lowest routes found; from a machine-learned potential)

R = aminomethyl: C=C=CCN.F → C=C(F)CCN

barrier, reaction energy (eV)
- bromo  2.15 ± 0.02  -1.22 ± 0.02
- oxiranyl  2.09 ± 0.02  -1.13 ± 0.02
- silyl  1.98 ± 0.02  -1.04 ± 0.02
- acetyl  2.04 ± 0.02  -0.99 ± 0.02
- formyl  2.06 ± 0.02  -0.94 ± 0.02
- H  2.00 ± 0.01  -1.25 ± 0.01
- 4-chlorophenyl  2.15 ± 0.03  -1.00 ± 0.03
- phenoxy  2.24 ± 0.03  -1.21 ± 0.03
- benzyl  2.11 ± 0.03  -1.19 ± 0.03
- difluoromethyl  2.06 ± 0.02  -1.20 ± 0.02
- carboxy  2.02 ± 0.02  -1.05 ± 0.02
- dimethylphosphino  2.07 ± 0.02  -1.09 ± 0.02
- carboxymethyl  2.13 ± 0.02  -1.21 ± 0.02
- cyano  2.10 ± 0.02  -1.13 ± 0.02
- isopropyl  2.08 ± 0.02  -1.17 ± 0.02
- trimethylsilyl  1.94 ± 0.02  -1.04 ± 0.03
- acetamido  2.31 ± 0.02  -1.10 ± 0.02
- ethyl  2.09 ± 0.02  -1.16 ± 0.02
- aminomethyl  2.08 ± 0.02  -1.18 ± 0.02